Easiest reactions found, calculated (gas phase, electronic energies; products apart)

C/C(F)=C1/NN1C

| product | barrier (kJ/mol) | reaction energy (kJ/mol) | kind |
|---|---|---|---|
| CN1C(=N)C1(C)F | 95 ± 9 | -120 ± 2 | [1,3] shift of a group |
| C=C=C1NN1C.F | 312 ± 2 | +111 ± 2 | loss of hydrogen fluoride |